[4+2] cycloaddition: 5 computed examples (gas phase, electronic energies; relative to the pair in contact; machine-learned potential, ±3 kJ/mol)

barrier, reaction energy in kJ/mol
CC#[O+].OCc1ccc(F)cc1>>CC1=[O+][C@@H]2C=C(CO)[C@H]1C=C2F  96  78
OCc1ccc(F)cc1.[CH2-]C#N>>C=C1[N-][C@]2(F)C=C[C@@]1(CO)C=C2  212  138
O=[N+]=O.OCc1ccncc1>>O=[N+]1O[C@@H]2C=N[C@H]1C=C2CO  45  -16
CC#[O+].OCCc1ccccc1>>CC1=[O+][C@@H]2C=C[C@H]1C(CCO)=C2  56  5
CC#[O+].OCCc1ccccc1>>CC1=[O+][C@@H]2C=C[C@H]1C=C2CCO  59  11